Isomers, calculated energies in kcal/mol (electronic energies, gas phase; best shapes found; from a machine-learned potential)

CC(=S)[C@@]1(C)C[C@@H](N)C1  0.0
C=C(S)C(C)(C)CC=N  0.0
C[C@]1(S)N[C@@H]2C[C@@]1(C)C2  0.1 ± 0.6
C=C(S)[C@@]1(C)C[C@@H](N)C1  4.3 ± 0.6

---

C/C=C(OC(=O)F)\C(C)=N\C  0.0
C=C/C(OC(=O)F)=C(\C)NC  0.5 ± 0.8
C/C=C(OC(=O)F)\C(C)=N/C  1.6 ± 0.8
CNC1(C)CC=C1OC(=O)F  12.2 ± 0.8
CN1[C@](O)(F)OC2=CC[C@@]21C  28.4 ± 0.8

---

O=C(O)CCC(=O)O  0.0
CCC(=O)OC(=O)O  9.7 ± 0.3
O=C(O)OC1(O)CC1  34.1 ± 0.3

---

COCC1(C)C(=O)CCC1=O  0.0
COCC1(C)C(=O)CC=C1O  9.9 ± 0.4
CO/C=C(\C)C(=O)CCC=O  16.3 ± 0.4

---

C=C(OC)C(=C=O)CCBr  0.0
CCC(=O)OC#CCCBr  3.9 ± 0.7
C=C(OC)OC#CCCBr  39.7 ± 0.7

---

C=C=CC(Cl)C(N)=O  0.0
N=CC(Cl)C=C=CO  28.9 ± 0.6
N[C@H]1OC=C=C[C@@H]1Cl  41.7 ± 0.6

---

O=C1C=NC(Cl)=C1  0.0
O=C1[C@H]2C(Cl)=N[C@@H]12  47.3 ± 0.6
O=C1[C@@H]2C=N[C@]12Cl  53.3 ± 0.6

---

C=C1O[C@](F)(Cl)N(C)[C@@H]1O  0.0
C=C(C=O)OC(F)(Cl)NC  10.5 ± 0.7
CN1[C@@H]2O[C@]2(C)O[C@]1(F)Cl  13.1 ± 0.7
C=C(O/C(F)=N/C)C(O)Cl  13.5 ± 0.7
C=NC(F)(Cl)O/C(C)=C/O  22.0 ± 0.7

---

C/C=C\C(=N/C)C(N)Cl  0.0
C=C[C@H]1[C@H]([C@@H](N)Cl)N1C  22.5 ± 0.6
C=C[CH-]/[N+](C)=C\C(N)Cl  30.3 ± 0.6
C=[C-]C1C(C(N)Cl)[NH+]1C  85.3 ± 0.6

---

C/C=C(/N)C(F)C=N  0.0
C=C[C@]1(N)[C@@H](F)[C@H]1N  18.8 ± 0.6
C[C@@H]1N[C@]12[C@@H](F)[C@H]2N  36.1 ± 0.6